Computed reactions, easiest found (gas phase, no zero-point energy; reactants and products apart; ±3 kJ/mol)

Reactant: N/C(F)=C/N=O.OC[SiH](O)O
Product: N=C(F)/C=N/O.OC[SiH](O)O
Reaction energy: -74 kJ/mol
Barrier: 97 kJ/mol

Reactant: N/C(F)=C/N=O.OC[SiH](O)O
Product: N[C@](F)(CN=O)O[Si@H](O)CO
Reaction energy: -69 kJ/mol
Barrier: 183 kJ/mol

Reactant: N/C(F)=C/N=O.OC[SiH](O)O
Product: C=C(N)F.O=NO[SiH](O)CO
Reaction energy: 69 kJ/mol
Barrier: 222 kJ/mol

Reactant: N/C(F)=C/N=O.OC[SiH](O)O
Product: N[C@H](F)[C@@H](N=O)O[Si@H](O)CO
Reaction energy: -38 kJ/mol
Barrier: 333 kJ/mol